Calculated reactions (gas phase, no zero-point energy; relative to separate molecules; from a machine-learned potential, ±3 kJ/mol)

**CNC.OB(O)C1=CC1**

| product | barrier (kJ/mol) |
|---|---|
| C1=CC1.CNC.O=BO | 189 |
| CN[C@@H]1C[C@@]1(C)B(O)O | 224 |
| C1=CC1.CNCB(O)O | 279 |